Computed reactant, transition state and product (gas phase, no zero-point energy; ±0.7 kcal/mol)

N#CCc1cccnc1C(F)(F)F → F.N#C/C=c1\cccnc1=C(F)F (loss of hydrogen fluoride)

Reactant (Å):
C -0.620 1.380 -0.237
C 0.402 2.296 -0.029
C 1.652 1.825 0.341
N 1.916 0.528 0.506
C 0.929 -0.335 0.307
C -0.372 0.024 -0.067
C 1.305 -1.793 0.490
F 1.213 -2.456 -0.676
F 0.464 -2.402 1.344
F 2.529 -1.954 0.950
C -1.459 -1.016 -0.261
C -2.665 -0.460 -0.870
N -3.610 0.001 -1.347
H -1.604 1.716 -0.535
H 0.233 3.354 -0.159
H 2.477 2.503 0.511
H -1.103 -1.831 -0.890
H -1.732 -1.456 0.698

Transition state (Å), 73.8 kcal/mol above it:
C -0.631 1.416 -0.223
C 0.401 2.301 -0.067
C 1.661 1.846 0.390
N 1.897 0.593 0.684
C 0.847 -0.264 0.596
C -0.450 0.054 0.125
C 1.192 -1.622 0.795
F 0.568 -2.312 -1.020
F 0.424 -2.465 1.380
F 2.393 -2.020 0.741
C -1.403 -0.975 -0.199
C -2.582 -0.550 -0.890
N -3.512 -0.181 -1.476
H -1.590 1.732 -0.609
H 0.269 3.345 -0.308
H 2.490 2.534 0.493
H -0.417 -1.778 -0.891
H -1.599 -1.729 0.555

Product (Å), at 43.8 kcal/mol:
C -0.609 1.394 -0.263
C 0.429 2.250 -0.201
C 1.703 1.794 0.309
N 1.925 0.597 0.727
C 0.875 -0.320 0.679
C -0.460 0.019 0.174
C 1.217 -1.549 1.130
F 0.548 -2.348 -1.892
F 0.403 -2.567 1.188
F 2.393 -1.871 1.565
C -1.522 -0.839 0.092
C -2.778 -0.402 -0.411
N -3.801 -0.049 -0.831
H -1.574 1.709 -0.636
H 0.325 3.276 -0.523
H 2.536 2.486 0.354
H -0.180 -1.791 -1.808
H -1.473 -1.862 0.426

Bond lengths, start to saddle to product (Å; atoms in order): C7–F8 1.34, 2.04, 3.20; C11–H17 1.09, 1.45, 2.51; F8–H17 2.41, 1.13, 0.92


C#CNO/C=N/O → N=C=CN(O)C=O ([3,3] sigmatropic shift)

Reactant (Å):
C -1.984 -1.381 -1.578
C -1.730 -0.655 -0.653
N -1.403 0.096 0.438
O -0.328 0.998 0.111
C 0.820 0.523 0.668
N 1.909 0.915 0.157
O 2.981 0.422 0.923
H -2.219 -2.013 -2.397
H -2.161 0.712 0.703
H 0.720 -0.132 1.525
H 3.740 0.736 0.427

Transition state (Å), 12.1 kcal/mol above it:
C -0.631 -0.947 -1.376
C -1.446 -0.494 -0.586
N -1.991 0.021 0.488
O -0.669 1.124 1.113
C 0.443 0.469 1.081
N 1.192 0.557 0.014
O 2.343 -0.196 0.213
H -0.047 -1.397 -2.140
H -2.573 0.828 0.279
H 0.740 -0.174 1.911
H 2.879 0.033 -0.549

Product (Å), at -61.4 kcal/mol:
C -0.164 -0.253 -0.941
C -1.407 -0.314 -0.510
N -2.546 -0.438 -0.093
O -0.148 1.516 1.281
C 0.744 0.720 1.108
N 0.895 -0.040 -0.029
O 1.764 -1.139 0.149
H 0.064 -0.270 -1.994
H -3.046 0.435 0.059
H 1.558 0.531 1.817
H 2.528 -0.926 -0.396

Bond lengths, start to saddle to product (Å; atoms in order): N3–O4 1.44, 1.83, 3.38; C1–N6 4.84, 2.74, 1.41


CCC(CO)(CC#N)SC → CCC1(SC)COC(=N)C1

Reactant (Å):
C -0.221 2.286 -1.188
C -0.257 1.488 0.107
C 0.287 0.056 0.019
C 1.695 0.056 -0.588
O 2.392 -1.152 -0.395
C 0.334 -0.501 1.453
C 0.503 -1.948 1.574
N 0.573 -3.095 1.706
S -0.705 -0.984 -1.106
C -2.181 -1.329 -0.132
H -0.710 3.248 -1.046
H 0.799 2.482 -1.516
H -0.741 1.756 -1.984
H 0.320 2.013 0.876
H -1.284 1.440 0.477
H 1.634 0.316 -1.650
H 2.285 0.828 -0.088
H 1.867 -1.867 -0.770
H -0.591 -0.241 1.971
H 1.151 -0.013 1.989
H -2.857 -1.856 -0.801
H -1.959 -1.972 0.716
H -2.664 -0.411 0.194

Transition state (Å), 63.2 kcal/mol above it:
C -0.164 2.298 -1.216
C -0.219 1.548 0.107
C 0.214 0.084 0.016
C 1.642 -0.083 -0.587
O 2.282 -1.151 0.064
C 0.313 -0.546 1.420
C 1.030 -1.811 1.200
N 1.160 -2.990 1.012
S -0.874 -0.897 -1.074
C -2.367 -1.091 -0.086
H -0.485 3.330 -1.078
H 0.848 2.318 -1.620
H -0.812 1.832 -1.954
H 0.435 2.039 0.833
H -1.230 1.597 0.518
H 1.588 -0.233 -1.667
H 2.210 0.833 -0.396
H 1.931 -2.420 0.122
H -0.660 -0.735 1.868
H 0.893 0.104 2.074
H -3.124 -1.483 -0.762
H -2.224 -1.805 0.721
H -2.716 -0.138 0.306

Product (Å), at -5.2 kcal/mol:
C -0.175 2.414 -1.106
C -0.247 1.558 0.149
C 0.153 0.101 -0.060
C 1.563 -0.045 -0.644
O 2.051 -1.316 -0.207
C 0.321 -0.688 1.238
C 1.340 -1.733 0.882
N 1.527 -2.822 1.488
S -0.946 -0.777 -1.226
C -2.471 -0.913 -0.279
H -0.477 3.437 -0.887
H 0.840 2.449 -1.502
H -0.826 2.022 -1.884
H 0.416 1.972 0.915
H -1.255 1.594 0.568
H 1.594 -0.028 -1.731
H 2.212 0.744 -0.252
H 2.286 -3.343 1.056
H -0.584 -1.136 1.633
H 0.742 -0.038 2.010
H -3.217 -1.294 -0.972
H -2.373 -1.615 0.546
H -2.803 0.055 0.087

Bond lengths, start to saddle to product (Å; atoms in order): O5–H18 0.96, 1.32, 2.40; O5–C7 2.84, 1.81, 1.37; N8–H18 3.05, 1.31, 1.02